[R]CC(=O)O with imidazole (addition): computed barriers against R (electronic energies, gas phase; relative to separate molecules; lowest routes found; machine-learned potential, ±0.8 kcal/mol)

R = fluoro: O=C(O)CF.c1c[nH]cn1 → O=C(CF)OC1CN=CN1

R,barrier / kcal/mol,reaction energy / kcal/mol
fluoro,33,1
aminomethyl,34,4
dimethylphosphino,36,2
H,37,2
isopropyl,38,3